Lowest calculated barriers found (gas phase, no zero-point energy; products apart, ions in contact; closed-shell steps only; ±0.6 kcal/mol)

# CN(CN)[SiH2]/N=C/N
  CN(CN)[SiH2]NC=N   reaction energy -0.3 kcal/mol   Ea = 45.4 kcal/mol
  CN1CNC(N)N[SiH2]1   reaction energy -0.8 kcal/mol   Ea = 54.7 kcal/mol
  C=N.CN[SiH2]/N=C/N   reaction energy 20.2 kcal/mol   Ea = 60.2 kcal/mol
  C/N=C/N.N/C=N/[SiH3]   reaction energy 30.6 kcal/mol   Ea = 69.1 kcal/mol
  CN([SiH3])CN.N#CN   reaction energy 40.9 kcal/mol   Ea = 78.2 kcal/mol

# CN/C(C)=C(/NC)SC
  C.C/N=C(\C)C(=S)NC   reaction energy -9.7 kcal/mol   Ea = 55.1 kcal/mol
  CNC(C)=C=[NH+]C.C[S-]   reaction energy 48.7 kcal/mol   Ea = 56.5 kcal/mol
  C/N=C(\SC)C(C)NC   reaction energy -4.5 kcal/mol   Ea = 59.1 kcal/mol